Loss of chloride, calculated reaction energy and barrier (electronic energies, gas phase; relative to separate molecules; products in contact; closed-shell steps only; machine-learned potential, ±0.6 kcal/mol)

reaction energy, barrier in kcal/mol
COC([O-])(F)CCl | COCC(=O)F.[Cl-] | -13 | 21
Cl.O=C=CCC(F)F | F.[Cl-].[O+]#C[C@H]1C[C@H]1F | +28 | 43
N/C=C(\Br)CCCCl | [Cl-].[NH2+]=CC1(Br)CCC1 | +32 | 71
CC1(C)OCCC(O)(Cl)C1=O | CC1(C)[OH+]CC=C(O)C1=O.[Cl-] | +55 | 72
CC[C@]1(C)OCC[C@H]1Cl | CCC1(C)C=CC[OH+]1.[Cl-] | +58 | 80